Computed reactions, easiest found (gas phase, no zero-point energy; products apart; closed-shell steps only; from a machine-learned potential)

# C=CC(F)(NNC)SC
* C=C/C(=[NH+]/[N-]C)SC.F, activation energy 112 ± 3 kJ/mol   ΔE 83 ± 3 kJ/mol
* C/C=C(\F)NNC.C=S, activation energy 174 ± 3 kJ/mol   ΔE 107 ± 3 kJ/mol


# CNC/C=C(\N)ONC
* C=N.CNCCC(N)=O, activation energy 106 ± 3 kJ/mol   ΔE -176 ± 3 kJ/mol


# CC1SNN=C1F
* C/C=C(F)\N=[NH+]/[S-], activation energy 157 ± 2 kJ/mol   ΔE 89 ± 2 kJ/mol
* C/C=C(F)/N=[NH+]/[S-], activation energy 205 ± 9 kJ/mol   ΔE 70 ± 3 kJ/mol
* C/C(S)=C(\F)N=N, activation energy 263 ± 2 kJ/mol   ΔE 42 ± 2 kJ/mol
* CC(=S)C(F)N=N, activation energy 279 ± 2 kJ/mol   ΔE 47 ± 2 kJ/mol
* CC(F)(C=S)N=N, activation energy 294 ± 2 kJ/mol   ΔE 50 ± 2 kJ/mol


# CC1(C)CCCC(C)(SN)S1
* C=C1CCCC(C)(C)S1.NS, activation energy 262 ± 3 kJ/mol   ΔE 109 ± 3 kJ/mol
* C=C(CCCC(C)(C)S)SN, activation energy 294 ± 3 kJ/mol   ΔE 92 ± 3 kJ/mol
* C=C(C)CCCC(C)(S)SN, activation energy 310 ± 3 kJ/mol   ΔE 93 ± 3 kJ/mol
* CC(C)=CCCC(C)(S)SN, activation energy 326 ± 9 kJ/mol   ΔE 86 ± 3 kJ/mol
* C[C@H]1CCC[C@](C)(SN)SC1, activation energy 388 ± 3 kJ/mol   ΔE 28 ± 3 kJ/mol


# [C-]#[N+][B-](=C=S)[SH+]C1ONCS1
* [C-]#[N+][BH-](C#[S+])SC1ONCS1, activation energy 92 ± 3 kJ/mol   ΔE -81 ± 3 kJ/mol


# C#C[C@](C)(SC)[C@H](C)[C@@H](C)Cl
* C=C=C(C)[C@H](C)[C@@H](C)Cl.C=S, activation energy 174 ± 3 kJ/mol   ΔE 91 ± 3 kJ/mol
* C=C=C(C)SC.C=CC(C)Cl, activation energy 258 ± 3 kJ/mol   ΔE 79 ± 3 kJ/mol
* C=C1C[C@@H](Cl)[C@@H](C)[C@@]1(C)SC, activation energy 327 ± 9 kJ/mol   ΔE -132 ± 3 kJ/mol
* CC(Cl)C1CC[C-]2[S+](C)C21C, activation energy 328 ± 3 kJ/mol   ΔE 101 ± 3 kJ/mol